Computed reactions and their energies (electronic energies, gas phase; reactants and products apart; closed-shell steps only; machine-learned potential)

reaction, reaction energy (eV)
CCO/C=N\C.N=C1C=NO1>>C=N[C@@H](OCC)[C@H]1NOC1=N  -0.69 ± 0.03
CCC#N>>[C-]#[N+]CC  0.98 ± 0.01
CCC#N>>CC1C=N1  1.94 ± 0.01
CCC#N>>CC=C=N  1.19 ± 0.01
CCC#N>>C#N.C=C  1.45 ± 0.01
CCC#N>>C=C.[C-]#[NH+]  2.11 ± 0.01
CCC#N>>N=C1CC1  1.78 ± 0.01
ClC1N=N1.N/C=C\OCBr>>NCC(OCBr)N1N=C1Cl  -0.12 ± 0.03
C=C(C)NC.NOC(=O)CO>>CNC(C)(C)O/C(=C\O)ON  0.52 ± 0.03
C=C(C)NC.NOC(=O)CO>>C=C(C)N(C)C(=O)CO.NO  0.04 ± 0.03
C=CN(C)C.N#CCC(N)=O>>CC(OC(=N)CC#N)N(C)C  -0.07 ± 0.03
C=CN(C)C.N#CCC(N)=O>>CN(C)CCN=C=CC(N)=O  0.37 ± 0.03
C=CN(C)C.N#CCC(N)=O>>CN(C)/C=C/C(N)(O)CC#N  -0.06 ± 0.03
C=CN(C)C.N#CCC(N)=O>>CN(C)CCNC(=O)CC#N  -0.73 ± 0.03
C=CO.N#CCCl>>N=C(CCl)CC=O  -0.79 ± 0.02
C=CO.N#CCCl>>CC(O)N=C=CCl  0.11 ± 0.02
C=CO.N#CCCl>>O=CC/N=C/CCl  -0.47 ± 0.02
C=CO.N#CCCl>>C=COC(=N)CCl  -0.56 ± 0.02
C=CO.N#CCCl>>OC1CC(CCl)=N1  -0.22 ± 0.02